Calculated reactions (gas phase, no zero-point energy; relative to separate molecules)

C/C(=[C:1](/C)F)[O:2][CH:3](O)N=[NH:4] → CC([C:1](C)(F)[NH:4]/N=[CH:3]/O)=[O:2] ([3,3] sigmatropic shift): broken O2-C3; formed C1-N4; ΔE = -113 ± 3 kJ/mol, barrier 138 ± 3 kJ/mol

C/C(=[C:1](/C)F)[O:2][CH:3](O)N=[NH:4] → CC([C:1](C)(F)[NH:4]/N=[CH:3]\O)=[O:2] ([3,3] sigmatropic shift): broken O2-C3; formed C1-N4; ΔE = -125 ± 3 kJ/mol, barrier 153 ± 3 kJ/mol

O[C@H](F)[C@@:1]12N[C@:3]1(O)[CH2:2]2 → OC(F)[C:1](N[C:3]O)=[CH2:2] (rearrangement): broken C1-C3, C2-C3; ΔE = -107 ± 2 kJ/mol, barrier 109 ± 2 kJ/mol

O[C@@H](F)[C@@:1]12[CH2:2][C@:3]1(O)[NH:4]2 → OC(F)[C:1](=[CH2:2])[C:3](O)=[NH:4] (rearrangement): broken C1-N4, C2-C3; ΔE = -231 ± 2 kJ/mol, barrier 187 ± 9 kJ/mol

C1S[CH:2]1N=[CH2:1].NB[C:3]#[C:4]F → NB/[C:3]([CH2:1]/N=[C:2]1/CS1)=[CH:4]\F (addition): broken C2-H5; formed C1-C3, H5-C4; ΔE = -191 ± 3 kJ/mol, barrier 147 ± 3 kJ/mol